Calculated reactions, lowest barriers found (electronic energies, gas phase; products apart; ±0.8 kcal/mol)

Reactant: CC[C@@]1(Cl)[C@H](C)CC=N[C@@H]1O
Product: CC[C@](Cl)(C=O)[C@H](C)CC=N
Barrier: 42 kcal/mol
Reaction energy: 13 kcal/mol

Reactant: CC[C@@]1(Cl)[C@H](C)CC=N[C@@H]1O
Product: C/C=C(\Cl)CC.C=C/N=C/O
Barrier: 60 kcal/mol
Reaction energy: 34 kcal/mol

Reactant: CC[C@@]1(Cl)[C@H](C)CC=N[C@@H]1O
Product: CC[C@@H]1[C@H](C)CC=N[C@]1(O)Cl
Barrier: 60 kcal/mol
Reaction energy: 0 kcal/mol

Reactant: CC[C@@]1(Cl)[C@H](C)CC=N[C@@H]1O
Product: CC[C@@]1(Cl)[C@H](C)C[C]N[C@@H]1O
Barrier: 81 kcal/mol
Reaction energy: 34 kcal/mol

Reactant: CC[C@@]1(Cl)[C@H](C)CC=N[C@@H]1O
Product: CC[C@@H](Cl)[C@H](C)C/C=N\C=O
Barrier: 91 kcal/mol
Reaction energy: 9 kcal/mol

Reactant: C#CB(C)C(CC)PC
Product: C=C1[B-]2(C)C(CC)[P+]12C
Barrier: 54 kcal/mol
Reaction energy: -12 kcal/mol

Reactant: C#CB(C)C(CC)PC
Product: C=C1B(C)[C@@H](PC)[C@@H]1C
Barrier: 76 kcal/mol
Reaction energy: 1 kcal/mol

Reactant: C#CB(C)C(CC)PC
Product: CB=C1CCPC1CC
Barrier: 79 kcal/mol
Reaction energy: 7 kcal/mol